C=C(C)C#CC with 6 partners: lowest computed barriers found (electronic energies, gas phase; relative to separate molecules; ±0.6 kcal/mol)

methylborane: BCC(C)(C)C#CC, barrier 19.6 kcal/mol, ΔE -19.7 kcal/mol
furan: C=C(C)C1=C(C)[C@H]2C=C[C@@H]1O2, barrier 28.6 kcal/mol, ΔE -12.7 kcal/mol
phenol: CC#CC(C)(C)C1C=CC=CC1=O, barrier 33.6 kcal/mol, ΔE -2.3 kcal/mol
imidazole: CC1=C=C(C)[C@H]2NC=N[C@H]2C1, barrier 38.1 kcal/mol, ΔE -0.1 kcal/mol
aniline: CC#C[C@H](C)C[C@H]1C=CC=CC1=N, barrier 41.6 kcal/mol, ΔE 5.3 kcal/mol
hydrogen fluoride: CC#CC(C)(C)F, barrier 45.2 kcal/mol, ΔE -12.9 kcal/mol